Calculated reactions (gas phase, electronic energies; products apart; closed-shell steps only)

CO[C@@]1(C)C[C@@H:1](C)[C@@:2]1(C)[OH:3]>>COC(C)(C[CH2:1]C)[C:2](C)=[O:3]
broken C1-C2, O3-H4; formed C1-H4
barrier 79.7 ± 0.4 kcal/mol   ΔE = -10.9 ± 0.4 kcal/mol

CO[C@@]1(C)C[C@@H](C)[C@@:1]1([CH3:2])[OH:3]>>CO[C@@]1(C)C[C@@H](C)[C:1]1=[O:3].[CH4:2]
broken C1-C2, O3-H4; formed C2-H4
barrier 94.1 ± 0.5 kcal/mol   ΔE = 11.2 ± 0.4 kcal/mol

* * *

CC1CC[PH:3][C:2](N)=[C:1]1C>>C[C@H]1CC[P:3]2[C@@:1]1(C)[C@H:2]2N
broken P3-H4; formed C1-P3, C2-H4
barrier 56.1 ± 2.1 kcal/mol   ΔE = 3.2 ± 0.6 kcal/mol

CC1=C([NH2:1])[PH:2]CCC1C>>CC1=C([NH3+:1])[P-:2]CCC1C
broken P2-H3; formed N1-H3
barrier 56.8 ± 0.6 kcal/mol   ΔE = 44.6 ± 0.6 kcal/mol

CC1CC[PH:2]C(N)=[C:1]1C>>C[C@H]1CC[P:2]=C(N)[C@@H:1]1C
broken P2-H3; formed C1-H3
barrier 62.6 ± 0.7 kcal/mol   ΔE = -1.2 ± 0.6 kcal/mol

CC1=C(N)[PH:1]CC[CH:2]1[CH3:3]>>CC1=[CH:2]CC[P:1]=C1N.[CH4:3]
broken P1-H4, C2-C3; formed C3-H4
barrier 71.4 ± 0.6 kcal/mol   ΔE = 13.0 ± 0.6 kcal/mol